Calculated reactions, lowest barriers found (electronic energies, gas phase; products apart; ±3 kJ/mol)

{"reactant": "C=C=C1/C(=C\\C)C1(S)Cl", "reactions_kj_mol": [{"product": "C=CC1=C(C=C)C1(S)Cl", "barrier": 161, "reaction_energy": -76, "type": "[1,5] hydrogen shift"}, {"product": "C=C=C1C(=S)/C1=C/C.Cl", "barrier": 179, "reaction_energy": 59, "type": "loss of hydrogen chloride"}, {"product": "C#CC1=C(CC)C1(S)Cl", "barrier": 234, "reaction_energy": -7, "type": "[1,5] hydrogen shift"}]}